Calculated reaction path (gas phase, no zero-point energy; ±0.03 eV)

CC1=C(O)ONC2C(C)=C12 → CC(=C=C(C)C(=O)O)C=N

Reactant (Å):
C 1.2 2.2 -0.1
C 0.1 1.1 -0.2
C -0.9 1.2 -1.0
O -1.2 2.2 -1.8
O -1.8 0.2 -1.3
N -1.4 -1.2 -0.8
C -1.0 -1.0 0.6
C 0.4 -1.3 1.0
C 1.4 -2.3 1.5
C 0.1 -0.1 0.6
H 1.2 2.7 0.9
H 1.0 3.0 -0.9
H 2.2 1.8 -0.3
H -1.8 1.9 -2.5
H -2.2 -1.7 -0.9
H -1.8 -0.9 1.3
H 1.1 -2.7 2.5
H 1.4 -3.1 0.8
H 2.4 -1.9 1.6

Transition state (Å), 0.24 eV above it:
C 1.1 2.3 -0.0
C 0.2 1.1 -0.3
C -0.8 1.1 -1.2
O -1.2 2.3 -1.8
O -1.6 0.1 -1.6
N -1.3 -1.4 -0.7
C -0.9 -1.1 0.6
C 0.5 -1.3 0.9
C 1.4 -2.4 1.5
C 0.3 -0.1 0.4
H 0.9 2.6 1.0
H 0.8 3.1 -0.7
H 2.1 2.1 -0.1
H -1.8 2.1 -2.4
H -2.3 -1.6 -0.7
H -1.7 -0.7 1.3
H 1.0 -2.7 2.5
H 1.3 -3.2 0.8
H 2.4 -2.0 1.5

Product (Å), at -3.36 eV:
C 0.8 2.3 0.7
C 0.3 1.2 -0.3
C 0.1 1.6 -1.7
O 0.4 2.9 -1.9
O -0.4 0.9 -2.5
N -1.7 -2.8 1.3
C -1.5 -1.6 0.9
C -0.1 -1.2 0.4
C 0.9 -2.3 0.3
C 0.1 0.0 0.1
H 0.9 1.9 1.7
H 0.1 3.1 0.7
H 1.8 2.7 0.4
H 0.3 3.0 -2.9
H -2.7 -2.9 1.6
H -2.2 -0.8 0.9
H 1.0 -2.8 1.3
H 0.5 -3.1 -0.3
H 1.8 -1.9 -0.0

Changing bonds at start, saddle and product (Å; atoms numbered as listed): O5-N6 1.49, 1.75, 5.48; C7-C10 1.49, 1.57, 2.39